Computed reactions, easiest found (gas phase, electronic energies; products apart; machine-learned potential, ±3 kJ/mol)

reaction, barrier, reaction energy (kJ/mol)
CCC1OC=C1C(N)=C=O>>CC/C=C(/C=O)C(N)=C=O,105,-117
CCC1OC=C1C(N)=C=O>>CC/C=C(\C=O)C(N)=C=O,125,-95
CCC1OC=C1C(N)=C=O>>CCC1[NH2+]C(=C=O)/C1=C/[O-],189,134
CCC1OC=C1C(N)=C=O>>C=C.NC(=C=O)C1=COC1,277,131
C/C(Br)=C(\S)N(N)C(C)O>>C[C@@H](Br)C(=S)N(N)[C@H](C)O,162,-79
C/C(Br)=C(\S)N(N)C(C)O>>C/C(Br)=C(\S)NN.CC=O,188,52
C/C(Br)=C(\S)N(N)C(C)O>>C[C@H]1O[C@](C)(Br)[C@H](S)N1N,313,-53
C/C(Br)=C(\S)N(N)C(C)O>>C/C(Br)=C(\S)NN.C=CO,315,91
C/C(Br)=C(\S)N(N)C(C)O>>C.C/C(Br)=C(\S)N(N)C=O,334,-9